Calculated reactions (electronic energies, gas phase; closed-shell steps only; from a machine-learned potential)

{"reactant": "CC(=O)/N=C\\CCN", "reactions_ev": [{"product": "C/C(O)=N/C=C\\CN", "barrier": 1.48, "error": 0.02, "type": "[1,5] hydrogen shift"}, {"product": "C=CNC(C)=O.C=N", "barrier": 1.83, "error": 0.03}, {"product": "C/C(O)=N/CCC=N", "barrier": 2.07, "error": 0.02}, {"product": "C=C/N=C(/C)OCN", "barrier": 2.3, "error": 0.02, "type": "[1,5] shift of a group"}, {"product": "C/C(O)=N/[C@@H]1C[C@H]1N", "barrier": 2.58, "error": 0.02}, {"product": "CC1=NC(CN)CO1", "barrier": 2.65, "error": 0.02}, {"product": "C=C(O)/N=C\\CCN", "barrier": 3.0, "error": 0.02, "type": "[1,3] hydrogen shift"}, {"product": "C/C=N\\C(C)=O.C=N", "barrier": 4.43, "error": 0.03}]}


{"reactant": "CC(Cl)C(=O)OCO", "reactions_ev": [{"product": "C=O.CC(Cl)C(=O)O", "barrier": 1.06, "error": 0.02, "type": "loss of formaldehyde"}, {"product": "C=CC(=O)OCO.Cl", "barrier": 2.71, "error": 0.02, "type": "loss of hydrogen chloride"}, {"product": "C/C(Cl)=C(\\O)OCO", "barrier": 3.3, "error": 0.02, "type": "[1,3] hydrogen shift"}, {"product": "O=C(CCCl)OCO", "barrier": 3.48, "error": 0.03}]}


{"reactant": "C=C(C(=O)F)C1CC1", "reactions_ev": [{"product": "O=C=C(CF)C1CC1", "barrier": 2.82, "error": 0.02, "type": "[1,3] shift of a group"}, {"product": "C=CCC(=C)C(=O)F", "barrier": 2.83, "error": 0.09}, {"product": "FC1=C(C2CC2)CO1", "barrier": 2.88, "error": 0.02, "type": "ring closure (ring of 4)"}, {"product": "C=C(C)C(=C)C(=O)F", "barrier": 3.12, "error": 0.09}, {"product": "OC1(F)CC1=C1CC1", "barrier": 3.92, "error": 0.09}]}


{"reactant": "C/C=C(\\F)SN(C)CPSS", "reactions_ev": [{"product": "C/N=C/PSS.CCC(F)=S", "barrier": 1.54, "error": 0.03}, {"product": "C=NCPSS.CCC(F)=S", "barrier": 1.65, "error": 0.03}, {"product": "C[C@@H]1[C@@H](F)SN(C)CP1SS", "barrier": 2.1, "error": 0.04}, {"product": "C=CC(F)=S.CNCPSS", "barrier": 2.68, "error": 0.04}]}


{"reactant": "C[C@@H]1O[C@@H]2S[C@]12C(F)=C=O", "reactions_ev": [{"product": "C[C@@H]1O[C@@]1(C=S)C(F)=C=O", "barrier": 1.87, "error": 0.03}]}


{"reactant": "SCC1CCCCO1", "reactions_ev": [{"product": "OCCCC/C=C\\S", "barrier": 3.0, "error": 0.02}, {"product": "OCCC/C=C/CS", "barrier": 3.49, "error": 0.02}, {"product": "C=CCCC(O)CS", "barrier": 3.53, "error": 0.02}, {"product": "OCCC/C=C\\CS", "barrier": 3.67, "error": 0.02}, {"product": "S=CC1CCCCO1.[H][H]", "barrier": 3.76, "error": 0.02, "type": "loss of hydrogen"}, {"product": "O=CCCCCCS", "barrier": 3.91, "error": 0.09}, {"product": "CCCCC(=O)CS", "barrier": 3.96, "error": 0.09}]}